Addition, calculated (gas phase, no zero-point energy; relative to separate molecules; closed-shell steps only)

(barrier, reaction energy; kcal/mol)
CBC.CSC(=O)CCF | CSC(CCF)OB(C)C | 10.0 ± 0.7 | -43.6 ± 0.7
CCC(=O)SC.O=CO | CCC(O)(OC=O)SC | 16.9 ± 0.6 | 2.4 ± 0.6
BO.CSC(=O)CC1CCC1 | CSC(CC1CCC1)OBO | 18.0 ± 0.8 | -40.8 ± 0.8
Br.CSC(=O)CC(F)(F)F | CSC(O)(Br)CC(F)(F)F | 19.3 ± 0.7 | 2.0 ± 0.7
C=CC([SiH3])=S.S/C=N/CCCl | C/C=C(/[SiH3])SS/C=N/CCCl | 20.1 ± 0.8 | -27.1 ± 0.8
C=C(C)CC(=O)SC.C=P | C=C(CCP)CC(=O)SC | 20.8 ± 0.7 | -23.8 ± 0.7
C=CC([SiH3])=S.S/C=N/CCCl | CC(C([SiH3])=S)N(C=S)CCCl | 23.6 ± 0.8 | -27.9 ± 0.8
CSC(=O)CCCO.[N-]=[N+]=N | CSC(O)(CCCO)N=[N+]=[N-] | 27.3 ± 0.8 | 2.0 ± 0.8
C1=CCC=C1.CSC(=O)CC#N | CSC(O)(CC#N)C1C=CC=C1 | 35.9 ± 0.8 | -5.3 ± 0.8
CO.CSC(=O)CC(F)F | COC(O)(CC(F)F)SC | 38.5 ± 0.7 | -3.3 ± 0.7
CSC(=O)Cc1ccco1.[SiH4] | CSC(=O)C[C@H]1C=C[C@H]([SiH3])O1 | 39.6 ± 0.8 | -5.6 ± 0.8
C#N.CSC(=O)CC(C)=O | C=C(CC(=O)SC)OC=N | 40.5 ± 0.7 | 4.5 ± 0.7
C=C/C=C/OC.CSC(=O)CO | C=CCC(OC)OCC(=O)SC | 45.1 ± 0.8 | -13.4 ± 0.8
C=CCCC(=O)SC.P | CSC(=O)CCC(C)P | 45.4 ± 0.6 | -24.6 ± 0.6
CSC(=O)CC=O.c1c[nH]cn1 | CSC(O)(CC=O)n1ccnc1 | 47.5 ± 0.8 | -0.3 ± 0.8
C=C(C)CC(=O)SC.c1c[nH]cn1 | CSC(=O)CC(C)(C)C1C=NC=N1 | 48.7 ± 0.9 | -9.3 ± 0.9
CSC(=O)CS.c1cc[nH]c1 | CS[C@](O)(CS)[C@@H]1C=CN=C1 | 49.1 ± 0.8 | 11.9 ± 0.8
C=CCCC(=O)SC.F | CSC(=O)CCCCF | 49.8 ± 0.6 | -13.5 ± 0.6
CO.CSC(=O)CCC#N | COC(=N)CCC(=O)SC | 50.5 ± 0.7 | -12.6 ± 0.7
CSC(=O)Cc1ccco1.S | CSC(=O)CC1(S)CC=CO1 | 52.0 ± 0.8 | -2.2 ± 0.8
C=CC=C.CSC(=O)CC(C)=O | C=C=CCOC(CC(C)=O)SC | 62.7 ± 0.8 | 21.2 ± 0.8
CSC(=O)Cc1ccc(F)cc1.NO | CSC(=O)CC1=CC=C(F)C(NO)C1 | 67.6 ± 1.0 | 12.9 ± 1.0
C=CO.CSC(=O)CNC(C)=O | CSC(=O)CNC(C)OCC=O | 68.3 ± 0.9 | 8.4 ± 0.8
C#CCC(=O)SC.CP(C)C | C=C(CC(=O)SC)CP(C)C | 80.5 ± 2.1 | -38.9 ± 0.8
CSC(=O)CCN.c1cc[nH]c1 | NCCC(=O)SCC1CC=CN1 | 87.0 ± 0.8 | 0.8 ± 0.8